Calculated relative energies of isomers, kcal/mol (gas phase, electronic energies; best shapes found)

| isomer | energy |
|---|---|
| CC#Cc1ccccc1 | 0.0 |
| C=C=C=C1C=CC=CC1 | 41.1 ± 0.4 |
| C=C=C1C2=CC=CCC12 | 76.3 ± 0.4 |

| isomer | energy |
|---|---|
| COCC#Cc1cccs1 | 0.0 |
| COC=C=C=C=C/C=C\S | 48.5 ± 0.8 |
| COCC#CC=C=CC=S | 48.9 ± 0.7 |

| isomer | energy |
|---|---|
| CC=C=C(C)C(C)=O | 0.0 |
| CC#CC(C)CC=O | 9.8 ± 0.3 |
| CC=C=C(C)CC=O | 10.7 ± 0.3 |
| CC=C=C(C)C1CO1 | 32.1 ± 0.3 |

| isomer | energy |
|---|---|
| CO[C@H]1OCN[C@@H](Cl)[C@@H]1C | 0.0 |
| CO/C=C(\C)C(Cl)NCO | 13.7 ± 0.7 |
| CCC(OC)OC/N=C\Cl | 16.2 ± 0.7 |
| CO[C@H]1OC[NH2+][C@@H](Cl)[C-]1C | 72.7 ± 0.7 |